Isomers, calculated energies in kcal/mol (gas phase, electronic energies; best shapes found; from a machine-learned potential, ±0.6 kcal/mol)

| isomer | energy |
|---|---|
| Fc1ncccc1[SiH3] | 0.0 |
| FC1=NCC=CC1=[SiH2] | 40.6 |
| FC1=NC=CCC1=[SiH2] | 45.8 |
| FC1=[N+]=CC=CC1[SiH2-] | 47.6 |
| FC1=C=CC=CN1[SiH3] | 48.8 |
| FC12N=CCC=C1[SiH2]2 | 66.5 |
| FC1=NC=C=CC1[SiH3] | 75.2 |